Loss of formic acid, calculated barrier (gas phase, electronic energies; closed-shell steps only; ±0.6 kcal/mol)

(barrier; kcal/mol)
CCCC(N)(CC)C(O)O | CCCC(N)CC.O=CO | 84
OC(O)/C(Br)=C/Br | Br/C=C\Br.O=CO | 71
CCOC(NC)OC=O | CCO/C=N\C.O=CO | 11
N[C@@]1(Br)C[C@H]1OC=O | C=CC(=N)Br.O=CO | 37
C=CC(Cl)(CF)C(O)O | C/C=C(/Cl)CF.O=CO | 45
N[C@@]1(Br)C[C@H]1OC=O | NC1(Br)C=C1.O=CO | 65